Calculated barriers (gas phase, no zero-point energy; closed-shell steps only; machine-learned potential)

Reactant: N#C/C(=C(/F)Cl)C1CC1
Product: C/C=C/C(C#N)=C(\F)Cl
Barrier: 61.0 ± 2.1 kcal/mol

Reactant: N#C/C(=C(/F)Cl)C1CC1
Product: F/C(Cl)=C1/[C]N[C@@H]2C[C@H]12
Barrier: 93.4 ± 0.6 kcal/mol